Calculated reaction path (gas phase, no zero-point energy; machine-learned potential, ±3 kJ/mol)

CC#Cc1ccccn1.C[O-] → CC#Cc1c[c-]ccn1.CO (hydrogen transfer between molecules)

21
reactant, positions in Å
C 0.9 -1.1 -0.5
C 1.2 -2.1 0.4
C 0.9 -1.8 1.8
N 0.4 -0.7 2.2
C 0.1 0.2 1.3
C 0.3 0.1 -0.1
C -0.6 1.4 1.7
C -1.1 2.5 2.1
C -1.8 3.7 2.5
H 1.2 -1.3 -1.6
H 1.7 -3.0 0.2
H 1.2 -2.5 2.5
H 0.0 0.8 -0.8
H -1.1 4.4 3.0
H -2.2 4.2 1.7
H -2.6 3.5 3.2
C 0.3 -1.6 -3.8
O 1.5 -1.6 -3.2
H -0.6 -1.4 -3.0
H 0.1 -0.7 -4.5
H -0.0 -2.5 -4.3

21
transition state, 17 kJ/mol above the reactant
C 0.9 -1.1 -0.6
C 1.2 -2.1 0.4
C 1.0 -1.8 1.8
N 0.4 -0.7 2.2
C 0.1 0.2 1.3
C 0.3 0.0 -0.1
C -0.6 1.4 1.7
C -1.1 2.5 2.1
C -1.8 3.7 2.5
H 1.3 -1.3 -2.0
H 1.7 -3.0 0.2
H 1.2 -2.5 2.5
H 0.0 0.8 -0.8
H -1.1 4.4 3.0
H -2.2 4.2 1.6
H -2.6 3.5 3.2
C 0.2 -1.5 -3.7
O 1.4 -1.5 -3.1
H -0.6 -1.4 -3.0
H 0.1 -0.7 -4.4
H -0.0 -2.5 -4.2

21
product, 15 kJ/mol relative to the reactant
C 0.9 -1.1 -0.6
C 1.2 -2.0 0.5
C 0.9 -1.8 1.8
N 0.4 -0.7 2.3
C 0.1 0.2 1.3
C 0.3 0.0 -0.0
C -0.6 1.4 1.8
C -1.1 2.5 2.1
C -1.8 3.7 2.5
H 1.3 -1.4 -2.2
H 1.7 -3.0 0.2
H 1.2 -2.5 2.6
H 0.0 0.8 -0.7
H -1.1 4.4 3.0
H -2.2 4.2 1.7
H -2.6 3.5 3.2
C 0.2 -1.5 -3.8
O 1.5 -1.5 -3.2
H -0.6 -1.4 -3.0
H 0.1 -0.7 -4.5
H 0.0 -2.5 -4.3

Bond lengths, start to saddle to product (Å; atoms in order): C1-H10 1.13, 1.44, 1.71; H10-O18 1.68, 1.18, 1.04